Computed reactions and barriers (gas phase, no zero-point energy; reactants and products apart; from a machine-learned potential)

reactant: [S:1]=[CH:2][N:3]=[S:4]
product: [S:1]1[CH:2]2[N:3]1[S:4]2
bonds: formed S1–N3, C2–S4
barrier: 20 ± 2 kcal/mol
reaction energy: 15 ± 2 kcal/mol

reactant: S=[CH:1]N=[S:2]
product: S=[C:1]=N[SH:2]
bonds: broken C1–H3; formed S2–H3
barrier: 39 ± 2 kcal/mol
reaction energy: -33 ± 2 kcal/mol

---

reactant: CC/[CH:1]=[N:2]/CC[OH:3]
product: CC[CH:1]1[NH:2]CC[O:3]1
bonds: broken O3–H4; formed C1–O3, N2–H4
barrier: 52 ± 1 kcal/mol
reaction energy: -5 ± 1 kcal/mol

reactant: CC/[CH:1]=N/[CH2:2][CH2:3][OH:4]
product: CC[CH2:1]N=[CH2:2].[CH2:3]=[O:4]
bonds: broken C2–C3, O4–H5; formed C1–H5
barrier: 54 ± 1 kcal/mol
reaction energy: 25 ± 1 kcal/mol

reactant: C[CH2:1]/C=[N:2]/CCO
product: C/[CH:1]=C/[NH:2]CCO
bonds: broken C1–H3; formed N2–H3
barrier: 72 ± 1 kcal/mol
reaction energy: 5 ± 1 kcal/mol

reactant: CC/C=[N:1]/[CH2:2][CH2:3][OH:4]
product: CCC=[NH:1].[CH3:2][CH:3]=[O:4]
bonds: broken N1–C2, C3–H5, O4–H6; formed N1–H6, C2–H5
barrier: 79 ± 1 kcal/mol
reaction energy: 9 ± 1 kcal/mol

---

reactant: C=C1CCC([CH3:2])=C1C(C)=[CH2:1]
product: C=C1CCC(=[CH2:2])C1=C(C)[CH3:1]
bonds: broken C2–H3; formed C1–H3
barrier: 40 ± 1 kcal/mol
reaction energy: 7 ± 1 kcal/mol

reactant: C=C(C)C1=C(C)[CH2:1]CC1=[CH2:2]
product: C=C(C)C1=C([CH3:2])C[CH:1]=C1C
bonds: broken C1–H3; formed C2–H3
barrier: 75 ± 1 kcal/mol
reaction energy: -1 ± 1 kcal/mol

reactant: C=C1CCC([CH3:3])=C1[C:1](=C)[CH3:2]
product: C=C1CCC(=[CH2:3])C1=[C:1]=C.[CH4:2]
bonds: broken C1–C2, C3–H4; formed C2–H4
barrier: 94 ± 1 kcal/mol
reaction energy: 38 ± 1 kcal/mol

---

reactant: B[N:2]=[C:3]=O.CC1N=CS[NH:1]1
product: B[NH:2][C:3](=O)[N:1]1SC=NC1C
bonds: broken N1–H4; formed N1–C3, H4–N2
barrier: 32 ± 1 kcal/mol
reaction energy: -22 ± 1 kcal/mol

reactant: BN=[C:3]=[O:4].C[CH:1]1N=CS[NH:2]1
product: B/N=[CH:3]\[OH:4].C[c:1]1ncs[n:2]1
bonds: broken C1–H5, N2–H6; formed H5–C3, H6–O4
barrier: 40 ± 1 kcal/mol
reaction energy: -4 ± 1 kcal/mol

reactant: B[N:3]=[C:4]=O.C[CH:1]1N=[CH:2]SN1
product: B[NH:3][C:4](=O)[CH:2]1N=[C:1](C)NS1
bonds: broken C1–H5; formed C2–C4, H5–N3
barrier: 58 ± 1 kcal/mol
reaction energy: -22 ± 1 kcal/mol